Computed reactant, transition state and product (gas phase, no zero-point energy; ±0.9 kcal/mol)

C=CC(=O)Cc1cccs1.[Cl-] → C=C=C/C=C\[S-].C=CC(=O)Cl

19
reactant, positions in Å
C 0.2 2.6 -1.7
C -0.6 1.7 -1.2
C -0.4 0.2 -1.6
O 0.2 -0.0 -2.7
C -1.0 -0.8 -0.7
C -0.1 -1.0 0.5
C 1.2 -1.5 0.5
C 1.7 -1.5 1.8
C 0.9 -0.9 2.7
S -0.6 -0.4 2.1
H 0.9 2.4 -2.5
H 0.1 3.7 -1.4
H -1.3 1.8 -0.4
H -2.0 -0.5 -0.4
H -1.0 -1.7 -1.3
H 1.6 -1.9 -0.4
H 2.7 -1.9 2.0
H 1.1 -0.8 3.8
Cl -3.4 1.0 0.9

19
transition state, 76.7 kcal/mol above the reactant
C -2.3 -0.3 -0.6
C -1.5 0.7 -1.0
C -1.5 1.1 -2.5
O -1.9 0.5 -3.4
C 1.7 0.4 -1.0
C 1.4 -0.1 0.2
C 1.0 -1.2 0.8
C 1.0 -1.4 2.2
C 1.2 -0.2 3.0
S 1.6 1.2 2.1
H -2.9 -0.8 -1.3
H -2.2 -0.6 0.4
H -0.9 1.3 -0.4
H 1.4 1.4 -1.4
H 2.6 -0.0 -1.6
H 0.6 -2.1 0.2
H 0.7 -2.3 2.7
H 1.0 -0.2 4.0
Cl -0.8 2.7 -2.7

19
product, 63.9 kcal/mol relative to the reactant
C -1.5 0.4 -0.2
C -1.0 1.6 -0.7
C -1.6 2.1 -2.0
O -2.4 1.7 -2.7
C 1.9 -0.3 -1.3
C 1.4 -1.1 -0.4
C 0.8 -1.9 0.4
C 0.4 -1.8 1.8
C 0.5 -0.7 2.6
S 1.0 0.9 2.2
H -2.3 -0.1 -0.7
H -1.1 0.0 0.7
H -0.2 2.1 -0.2
H 1.3 0.3 -2.0
H 3.0 -0.2 -1.4
H 0.7 -2.9 0.0
H -0.0 -2.7 2.3
H 0.1 -0.8 3.6
Cl -0.7 3.6 -2.5

Bond lengths, start to saddle to product (Å; atoms in order): C3-C5 1.51, 3.61, 4.31; C6-S10 1.72, 2.37, 3.28; C3-Cl19 3.97, 1.80, 1.82


N#Cc1ccc(C(O)(C#N)CBr)cc1 → N#Cc1ccc(C(=O)CBr)cc1.[C-]#[NH+]

21
reactant, positions in Å
C -0.6 -0.8 -1.4
O 0.3 -1.5 -2.1
C -1.8 -1.6 -1.1
N -2.8 -2.3 -0.9
C -1.2 0.4 -2.2
C -0.0 -0.3 -0.1
C -0.8 0.2 0.9
C -0.3 0.7 2.1
C 1.1 0.7 2.2
C 1.7 1.2 3.5
N 2.1 1.6 4.4
C 1.9 0.2 1.2
C 1.4 -0.3 0.1
Br 0.2 1.6 -2.8
H -0.0 -1.8 -3.0
H -1.7 0.1 -3.1
H -1.9 1.0 -1.6
H -1.9 0.2 0.8
H -0.9 1.1 2.9
H 3.0 0.2 1.4
H 2.0 -0.7 -0.7

21
transition state, 56.2 kcal/mol above the reactant
C -0.5 -0.5 -1.4
O 0.2 -1.4 -2.0
C -2.3 -2.2 -1.2
N -2.2 -2.7 -2.2
C -1.6 0.2 -2.0
C 0.1 -0.1 -0.1
C -0.6 0.8 0.7
C 0.0 1.2 1.9
C 1.3 0.8 2.2
C 1.9 1.2 3.5
N 2.4 1.6 4.5
C 2.0 -0.1 1.4
C 1.4 -0.5 0.2
Br -0.7 1.9 -2.7
H -0.5 -1.9 -2.5
H -2.0 -0.3 -2.9
H -2.3 0.6 -1.3
H -1.6 1.1 0.5
H -0.5 1.8 2.6
H 3.0 -0.4 1.6
H 2.0 -1.1 -0.5

21
product, 17.6 kcal/mol relative to the reactant
C -0.6 -0.5 -1.1
O -0.2 -1.4 -1.7
C -2.7 -3.4 -4.0
N -1.8 -2.9 -3.4
C -1.9 0.2 -1.5
C 0.2 0.1 0.1
C -0.3 1.2 0.9
C 0.4 1.6 2.0
C 1.6 0.9 2.3
C 2.4 1.4 3.5
N 3.0 1.7 4.4
C 2.1 -0.1 1.5
C 1.4 -0.5 0.4
Br -1.4 1.8 -2.4
H -1.1 -2.4 -2.9
H -2.4 -0.4 -2.2
H -2.5 0.5 -0.6
H -1.2 1.7 0.6
H 0.1 2.4 2.6
H 3.0 -0.6 1.8
H 1.7 -1.4 -0.2

Changing bonds at start, saddle and product (Å; atoms numbered as listed): C1-C3 1.49, 2.48, 4.69; O2-H15 0.96, 1.01, 1.83; N4-H15 3.44, 1.82, 1.01


CC(=O)/C=C/C(C)(C)C.[Cl-] → CC(C)(C)Cl.[CH-]=CC(C)=O (substitution at carbon)

24
reactant, positions in Å
C 0.0 0.2 -0.2
C 0.9 1.1 -0.7
C 0.5 2.1 -1.8
O 1.4 2.8 -2.2
C -0.9 2.2 -2.2
C 0.3 -0.8 0.9
C 1.7 -0.7 1.4
C -0.8 -0.6 1.9
C 0.0 -2.2 0.2
H -1.0 0.2 -0.6
H 1.9 1.2 -0.4
H -1.3 1.2 -2.5
H -1.5 2.5 -1.4
H -1.0 2.8 -3.1
H 1.8 -1.5 2.2
H 1.8 0.2 1.9
H 2.4 -0.9 0.7
H -0.7 -1.4 2.7
H -0.7 0.4 2.4
H -1.8 -0.7 1.5
H -1.0 -2.2 -0.2
H 0.8 -2.4 -0.6
H 0.1 -3.0 1.0
Cl -3.2 -0.7 -1.0

24
transition state, 115.5 kcal/mol above the reactant
C -0.7 -0.1 -1.1
C -0.1 0.7 -2.0
C -0.5 2.1 -2.4
O 0.1 2.7 -3.3
C -1.7 2.7 -1.7
C 0.6 -1.1 1.1
C 1.2 -1.0 2.5
C 1.6 -1.0 0.1
C -0.6 -2.0 1.0
H -1.6 0.2 -0.6
H 0.8 0.4 -2.5
H -2.6 2.1 -1.9
H -1.6 2.6 -0.6
H -1.8 3.7 -2.0
H 1.7 -2.0 2.7
H 1.9 -0.2 2.6
H 0.4 -0.9 3.3
H 1.9 -0.0 -0.1
H 2.5 -1.5 0.5
H 1.3 -1.5 -0.8
H -0.7 -2.3 0.0
H -0.4 -2.9 1.7
H -1.5 -1.6 1.4
Cl -0.4 1.2 1.6

24
product, 77.4 kcal/mol relative to the reactant
C -0.8 -0.9 -1.9
C -0.2 -0.0 -2.8
C -0.6 1.3 -3.1
O 0.1 2.0 -3.9
C -1.7 2.0 -2.4
C 0.5 -0.4 1.7
C 1.1 -0.5 3.1
C 1.6 -0.4 0.7
C -0.5 -1.5 1.5
H -1.7 -0.3 -1.4
H 0.7 -0.4 -3.4
H -2.7 1.4 -2.6
H -1.6 2.0 -1.3
H -1.8 3.0 -2.8
H 1.7 -1.4 3.3
H 1.8 0.4 3.3
H 0.4 -0.4 3.9
H 2.3 0.4 0.8
H 2.2 -1.4 0.8
H 1.2 -0.4 -0.3
H -0.8 -1.5 0.5
H 0.0 -2.5 1.7
H -1.3 -1.4 2.2
Cl -0.3 1.2 1.6

Bond lengths, start to saddle to product (Å; atoms in order): C1-C6 1.50, 2.81, 3.91; C6-Cl24 3.93, 2.47, 1.83